Calculated reaction energies (gas phase, no zero-point energy; products apart; from a machine-learned potential, ±3 kJ/mol)

Reactions of CBBN(C)OC(=O)F

| product | reaction energy (kJ/mol) |
|---|---|
| B=NC.CBOC(=O)F | -233 |
| B=NC.CBF.O=C=O | -311 |
| CBN(C)BOC(=O)F | -448 |
| CBF.CN1BC(=O)O1 | -86 |